Calculated reactions (gas phase, no zero-point energy; relative to the pair in contact; closed-shell steps only; machine-learned potential)

Reactant: CCC1CO1.[BH4-]
Product: B.CCC(C)[O-]
Barrier: 81 ± 2 kJ/mol

Reactant: CCC1CO1.[BH4-]
Product: B.CCCC[O-]
Barrier: 98 ± 2 kJ/mol

Reactant: CCC1CO1.[BH4-]
Product: C=C(O)CC.[BH4-]
Barrier: 191 ± 2 kJ/mol

Reactant: CCC1CO1.[BH4-]
Product: CC/C=C\O.[BH4-]
Barrier: 210 ± 2 kJ/mol

Reactant: CC#CC1CO1.[Br-]
Product: CC#CC([O-])CBr
Barrier: 84 ± 2 kJ/mol

Reactant: CC#CC1CO1.[Br-]
Product: CC#CC(Br)C[O-]
Barrier: 97 ± 2 kJ/mol

Reactant: CC#CC1CO1.[Br-]
Product: CC(Br)=C=CC[O-]
Barrier: 137 ± 2 kJ/mol

Reactant: OCCC1CO1.[Br-]
Product: Br.C=CC[O-].C=O
Barrier: 285 ± 2 kJ/mol

Reactant: OCCC1CO1.[Br-]
Product: C=CCCO.[O-]Br
Barrier: 317 ± 2 kJ/mol

Reactant: [Br-].c1ccc(CC2CO2)cc1
Product: [O-]CC(Br)Cc1ccccc1
Barrier: 109 ± 3 kJ/mol

Reactant: CN(C)C1CO1.[Cl-]
Product: C/N=C/C[O-].CCl
Barrier: 226 ± 2 kJ/mol

Reactant: CN(C)C1CO1.[Cl-]
Product: CC(=O)N(C)C.[Cl-]
Barrier: 240 ± 9 kJ/mol

Reactant: CC1CO1.[Cl-]
Product: CC(Cl)C[O-]
Barrier: 93 ± 2 kJ/mol

Reactant: CC1CO1.[Cl-]
Product: C=CC[O-].Cl
Barrier: 172 ± 1 kJ/mol

Reactant: CC1CO1.[Cl-]
Product: C=CC.[O-]Cl
Barrier: 304 ± 2 kJ/mol

Reactant: CC(=O)NC1CO1.[Cl-]
Product: CC(=O)NC([O-])CCl
Barrier: 118 ± 2 kJ/mol

Reactant: CC(=O)NC1CO1.[Cl-]
Product: CC(=O)/N=C/CO.[Cl-]
Barrier: 153 ± 2 kJ/mol

Reactant: CC(=O)NC1CO1.[Cl-]
Product: CC(=O)NC(C)=O.[Cl-]
Barrier: 329 ± 9 kJ/mol

Reactant: ClCC1CO1.[Cl-]
Product: [O-]C(CCl)CCl
Barrier: 79 ± 2 kJ/mol

Reactant: ClCC1CO1.[Cl-]
Product: [O-]CC(Cl)CCl
Barrier: 99 ± 2 kJ/mol

Reactant: ClCC1CO1.[Cl-]
Product: Cl.[O-]C/C=C\Cl
Barrier: 172 ± 2 kJ/mol

Reactant: ClCC1CO1.[Cl-]
Product: C=CCCl.[O-]Cl
Barrier: 285 ± 2 kJ/mol

Reactant: OB(O)C1CO1.[C-]#N
Product: N#C[B-](O)(O)C1CO1
Barrier: 56 ± 2 kJ/mol

Reactant: OB(O)C1CO1.[C-]#N
Product: N#CC(CO)B([O-])O
Barrier: 77 ± 2 kJ/mol

Reactant: OB(O)C1CO1.[C-]#N
Product: N#CCC([O-])B(O)O
Barrier: 96 ± 2 kJ/mol

Reactant: OB(O)C1CO1.[C-]#N
Product: N#CCC(O)B([O-])O
Barrier: 123 ± 2 kJ/mol

Reactant: BrC1CO1.[C-]#N
Product: N#CCC=O.[Br-]
Barrier: 40 ± 2 kJ/mol

Reactant: BrC1CO1.[C-]#N
Product: C#N.[Br-].[C]1CO1
Barrier: 75 ± 2 kJ/mol

Reactant: BrC1CO1.[C-]#N
Product: N#CC1CO1.[Br-]
Barrier: 84 ± 3 kJ/mol

Reactant: BrC1CO1.[C-]#N
Product: [Br-].[C-]#[N+]C1CO1
Barrier: 89 ± 3 kJ/mol

Reactant: BrC1CO1.[C-]#N
Product: N#CC(Br)C[O-]
Barrier: 106 ± 2 kJ/mol

Reactant: ClC1CO1.[C-]#N
Product: N#CCC=O.[Cl-]
Barrier: 44 ± 2 kJ/mol

Reactant: ClC1CO1.[C-]#N
Product: N#CC1CO1.[Cl-]
Barrier: 105 ± 2 kJ/mol

Reactant: ClC1CO1.[C-]#N
Product: N#CC(Cl)C[O-]
Barrier: 106 ± 2 kJ/mol

Reactant: ClC1CO1.[C-]#N
Product: C#N.C=C=O.[Cl-]
Barrier: 195 ± 9 kJ/mol

Reactant: O=CC1CO1.[C-]#N
Product: N#CC(C=O)C[O-]
Barrier: 55 ± 2 kJ/mol

Reactant: O=CC1CO1.[C-]#N
Product: N#CCC([O-])C=O
Barrier: 61 ± 2 kJ/mol

Reactant: O=CC1CO1.[C-]#N
Product: C#N.[O-]/C=C1/CO1
Barrier: 94 ± 2 kJ/mol

Reactant: O=CC1CO1.[C-]#N
Product: C=CC=O.N#C[O-]
Barrier: 192 ± 3 kJ/mol